Computed reactions and their energies (gas phase, electronic energies; products apart; machine-learned potential, ±2 kJ/mol)

From CC(C)(Cl)OC1CC1

| product | reaction energy (kJ/mol) |
|---|---|
| C=C(C)OC1CC1.Cl | 79 |
| C=C(C)Cl.CCC=O | 8 |
| CC(CCl)OC1CC1 | 26 |
| C=CCOC(C)(C)Cl | -24 |
| C=C(C)Cl.OC1CC1 | 93 |
| CC(C)=O.ClC1CC1 | 26 |
| C[C@H]1CC[C@](C)(Cl)O1 | -125 |